Calculated reactions, lowest barriers found (gas phase, no zero-point energy; reactants and products apart; closed-shell steps only)

product, barrier, reaction energy (kJ/mol)

C/C(=C\CCO)P(C)CN
C/P=C(\C)CCCO.C=N	189 ± 3	105 ± 3
C=C/C=C(\C)P(C)CN.O	283 ± 3	36 ± 3
CP(CN)C1(C)CCCO1	295 ± 3	-38 ± 3
C/C=C(\C)P(C)CN.C=O	343 ± 9	80 ± 3
C[C@H]1[C@H](CCO)NCP1C	373 ± 3	-69 ± 3

CC[C@](C)(C(O)O)[C@@](C)(O)S
CCC(C)(C(C)=S)C(O)O.O	173 ± 3	39 ± 3
CCC(C)(C(C)=O)C(O)O.S	189 ± 3	16 ± 3
CC[C@](C)(C=O)[C@@](C)(O)S.O	193 ± 3	29 ± 3
C.CCC(C)(C(O)=S)C(O)O	344 ± 9	3 ± 3
CC(=O)S.CCC(C)C(O)O	364 ± 3	7 ± 3

C=C[C@]1(Cl)O[C@@H](S)C1=O
C=CC(O)(Cl)C(=O)C=S	177 ± 3	-26 ± 3
C=CC(Cl)=C=O.O=CS	215 ± 9	40 ± 3
C/C=C(/Cl)C(=O)C(=O)S	244 ± 9	-91 ± 3

C=[N+](CN)CS
CN(C=[NH2+])CS	269 ± 2	-83 ± 2

C#CCSCO.C1=NC2=C(C1)S2
OCSCC1=C[C@H]2C[C@]13SC3=N2	52 ± 4	-259 ± 4
OCSCC1=C[C@]23C[C@H]1N=C2S3	73 ± 4	-255 ± 4

CN/C=C(\O)COC
C=C(O)CNC.C=O	206 ± 2	59 ± 2
C/N=C/C(O)COC	337 ± 2	-10 ± 2
CNC=C=O.COC	475 ± 2	121 ± 2